Loss of carbon monoxide, calculated barrier and reaction energy (gas phase, no zero-point energy; products apart; closed-shell steps only; machine-learned potential, ±0.6 kcal/mol)

barrier, reaction energy in kcal/mol
- CN(/C=N/C=O)C(C)(O)O → CN(C=N)C(C)(O)O.[C-]#[O+]: 82, +8
- CC1CN=C(C=O)C=N1 → CC1CN[C]C=N1.[C-]#[O+]: 61, +37
- O=C1O[C@H]2C[C@@]12F → C=C(F)C=O.[C-]#[O+]: 51, -17
- CC(N)C=O → CCN.[C-]#[O+]: 86, +2
- O=C(F)S → FS.[C-]#[O+]: 80, +35
- N#CC[C@H]1C[C@@H]1C(N)=O → N#CC[C@H]1C[C@@H]1N.[C-]#[O+]: 121, +27